Calculated relative energies of isomers, kJ/mol (gas phase, electronic energies; best shapes found; machine-learned potential, ±2 kJ/mol)

| isomer | energy |
|---|---|
| C/C=C(\C)C#CC#N | 0 |
| C=CC(C)C#CC#N | 25 |
| C=CC(=C)C#CC=N | 85 |
| C=C1C(=C=C=N)C1C | 226 |
| C=C=C1C#CNC1C | 411 |
| CC1C2=C1CNC#C2 | 424 |

| isomer | energy |
|---|---|
| O=C1OCCC(Cl)=C1F | 0 |
| O=CC/C(Cl)=C(/F)C=O | 88 |
| O=C=C(F)C(=O)CCCl | 100 |
| O=C=C(F)C1(Cl)CCO1 | 208 |

| isomer | energy |
|---|---|
| C=C1C[C@@H](C)CC[C@@H]1N | 0 |
| CCCC1=CCCC1N | 20 |
| CC/C=C1/CCCC1N | 31 |
| C=CC(N)C(=C)CCC | 103 |
| C=C(CCC)[C@@H]1N[C@H]1C | 133 |

| isomer | energy |
|---|---|
| C=C/C(C=N)=C(\C)N | 0 |
| C/C=C(/C=N)C(C)=N | 20 |
| C=C/C(C=N)=C(/C)N | 27 |
| CC1(N)CC=C1C=N | 73 |
| CC1(N)C=C/C1=C/N | 89 |
| CC(=N)CC=C=CN | 103 |
| C[C@@]12CC[C@]1(C=N)N2 | 111 |

| isomer | energy |
|---|---|
| C#C[C@@H]1CO[C@H](O)S1 | 0 |
| C#CC(CO)SC=O | 6 |
| C#CC1COOCS1 | 260 |
| C=C=CCOOC=S | 287 |

| isomer | energy |
|---|---|
| CC(=O)/C=C/NN | 0 |
| C=C(O)C/C=N/N | 36 |
| C=C(O)/C=C/NN | 55 |
| NNC1CC(=O)C1 | 59 |
| NNC1C=C(O)C1 | 117 |
| NNCC1CC1=O | 152 |
| C=C(O)/C=[C-]/N[NH3+] | 339 |

| isomer | energy |
|---|---|
| CC1=CC([SiH3])CC1 | 0 |
| C[C@@H]1C=C[C@@H]([SiH3])C1 | 10 |
| C[C@@H]1[C@@H]2C[C@H]([SiH3])[C@H]12 | 147 |

| isomer | energy |
|---|---|
| CC(=O)C(C)[SiH2]CCl | 0 |
| C[C@@H]1[SiH2]CO[C@@]1(C)Cl | 24 |
| C/C(Cl)=C(/C)[SiH2]CO | 79 |
| C=C(Cl)C(C)[SiH2]CO | 94 |

| isomer | energy |
|---|---|
| O=C(OC1C=C1)C(=S)Cl | 0 |
| O=C1SC1(Cl)OC1C=C1 | 81 |
| S=C1OC1(Cl)OC1C=C1 | 137 |

| isomer | energy |
|---|---|
| C=C1OCC=C(C(C)=O)C1=N | 0 |
| C=C/C(C(C)=O)=C1/NCC1=O | 25 |
| CC(=O)C1=CCOC2=C1NC2 | 112 |